Calculated reactions, lowest barriers found (gas phase, no zero-point energy; reactants and products apart; ±3 kJ/mol)

**CNC.NCS(=O)(=O)Cl**
  CN(C)S(=O)(=O)CN.Cl   barrier 58 kJ/mol, reaction energy -34 kJ/mol